Calculated barriers (gas phase, electronic energies; relative to separate molecules)

product, barrier (kJ/mol)

# CC#CNO.N=CC#CC=O
CC(=C=[NH+]O)C(=C=C[NH-])C=O	79 ± 3  (addition)
C=C=C(NO)C(N)C#CC=O	106 ± 3  (addition)

* * *

# CCPO.Fc1cc[nH]c1
CCP(O)[C@H]1NC=C[C@@H]1F	187 ± 3  (addition)
CCP(O)C1C=C(F)CN1	188 ± 3  (addition)
CCP(O)C1NCC=C1F	190 ± 3  (addition)
CCPO[C@H]1NC=C[C@@H]1F	218 ± 3  (addition)
C[C@H](PO)[C@H]1C=C(F)CN1	261 ± 3  (addition)
C[C@H](PO)[C@@H]1C=C(F)CN1	272 ± 3  (addition)

* * *

# C[C@]1(CN)CC[C@]1(O)Cl
CC1(CN)CCC1=O.Cl	133 ± 3  (loss of hydrogen chloride)
CC1(CN)CC=C1Cl.O	313 ± 3  (loss of water)

* * *

# CCOC(PCO)C(C)=O
CCO[C@H]1PCO[C@]1(C)O	181 ± 3
C=PC(OCC)C(C)=O.O	196 ± 3  (loss of water)
CCO/C=C(\C)O.OC=P	209 ± 3
CC(=O)/C=P/CO.CCO	229 ± 3  (loss of ethanol)
CC=O.CCO/C=P\CO	266 ± 3  (loss of acetaldehyde)
C=C(O)C(OCC)PCO	281 ± 3  ([1,3] hydrogen shift)
CCO/C(PCO)=C(\C)O	290 ± 3  ([1,3] hydrogen shift)
C.CCOC1PCOC1=O	309 ± 3  (loss of methane)

* * *

# CB1PC1O.CCCC(O)O
CCCC(O)(O)B(C)PCO	126 ± 3
CCCC(O)[OH+][BH-](C)/P=C\O	167 ± 9

* * *

# C/C(C=O)=C\O.CC12[CH-][S+]1O2
C[C@H]1OS[C@@H]1C(C)(C=O)C=O	133 ± 3
C=C1OS[C@H]1[C@@H](O)[C@H](C)C=O	172 ± 3
C=C1OS[C@H]1[C@H](O)[C@@H](C)C=O	173 ± 3
CC(C=O)C=O.CC12[CH-][S+]1O2	206 ± 4  (hydrogen shift, carried by another molecule)
C=C1OSC1OC/C(C)=C/O	232 ± 3